Calculated reaction energies (electronic energies, gas phase; reactants and products apart; closed-shell steps only; ±0.6 kcal/mol)

**NC(C=O)=C(CO)CO**
1. NC1=C(CO)COC1O; ΔE = -5 kcal/mol
2. C=C(CO)C(=N)C=O.O; ΔE = 12 kcal/mol  (loss of water)
3. N=C1C(O)C1(CO)CO; ΔE = 32 kcal/mol
4. C=C(CO)C(=N)C(O)O; ΔE = 0 kcal/mol
5. NC1=COC1(CO)CO; ΔE = 25 kcal/mol  (ring closure (ring of 4))
6. N=C1[C@H](CO)CO[C@H]1O; ΔE = -4 kcal/mol
7. C=C([C]N)CO.O.[C-]#[O+]; ΔE = 46 kcal/mol

* * *

**BrC12CON1S2.C=CC/N=N/N**
1. C=CC/N=N/NSN1OCC1Br; ΔE = -21 kcal/mol

* * *

**FC(F)C(F)CC(F)(F)F**
1. F.FC(F)/C=C/C(F)(F)F; ΔE = 16 kcal/mol  (loss of hydrogen fluoride)
2. F.FC(F)/C=C\C(F)(F)F; ΔE = 19 kcal/mol  (loss of hydrogen fluoride)
3. F.FC(F)=CC(F)C(F)F; ΔE = 31 kcal/mol  (loss of hydrogen fluoride)
4. F.F/C=C(/F)CC(F)(F)F; ΔE = 23 kcal/mol  (loss of hydrogen fluoride)
5. F.F/C=C(\F)CC(F)(F)F; ΔE = 23 kcal/mol  (loss of hydrogen fluoride)
6. F.FC(F)=CCC(F)(F)F; ΔE = 15 kcal/mol  (loss of hydrogen fluoride)
7. F.F[C@H]1C(C(F)(F)F)[C@@H]1F; ΔE = 35 kcal/mol  (loss of hydrogen fluoride)
8. FCC(F)(F)C(F)C(F)F; ΔE = 18 kcal/mol

* * *

**CCSC1CCC1=O**
1. C=C.CCSC=C=O; ΔE = 28 kcal/mol  (retro-[2+2] cycloaddition)
2. CC=S.OC1=CCC1; ΔE = 37 kcal/mol
3. C=C=O.C=CSCC; ΔE = 25 kcal/mol  (retro-[2+2] cycloaddition)
4. CCSC1(C=O)CC1; ΔE = 5 kcal/mol
5. CCS[C@H]1C[C@H]1C=O; ΔE = 8 kcal/mol
6. CCC1SCCC1=O; ΔE = -22 kcal/mol
7. CCSC1=C(O)CC1; ΔE = 10 kcal/mol
8. C=C/C(O)=C/SCC; ΔE = 1 kcal/mol

* * *

**OCCN(O)CBr**
1. OCCN(Br)CO; ΔE = -12 kcal/mol
2. O.OC/C=N/CBr; ΔE = -20 kcal/mol  (loss of water)
3. O.OCC/N=C/Br; ΔE = -22 kcal/mol  (loss of water)
4. C=CN(O)CBr.O; ΔE = 8 kcal/mol  (loss of water)
5. C=CO.ONCBr; ΔE = 17 kcal/mol
6. C=O.CN(O)CBr; ΔE = 19 kcal/mol  (loss of formaldehyde)
7. CCO.O=NCBr; ΔE = 28 kcal/mol  (loss of ethanol)

* * *

**CN=C=C(CC(=O)Br)OC**
1. C=[O+][C-](/C=N/C)CC(=O)Br; ΔE = 24 kcal/mol  ([1,4] hydrogen shift)
2. C=[O+][C-](/C=N\C)CC(=O)Br; ΔE = 33 kcal/mol  ([1,4] hydrogen shift)
3. C/N=C1\OC(Br)C=C1OC; ΔE = -19 kcal/mol
4. C/N=C1\OC(Br)=CC1OC; ΔE = -7 kcal/mol

* * *

**CC(C)/C=N/OC(=O)CN(C)C**
1. C=C(O)O/N=C/C(C)C.C=NC; ΔE = 35 kcal/mol

* * *

**CC/C=N\C(P)CC**
1. C=C.CCC/N=C/P; ΔE = 27 kcal/mol  (loss of ethylene)
2. C.C=C/N=C(\P)CC; ΔE = 15 kcal/mol  (loss of methane)